Isomers by computed energy, kcal/mol (electronic energies, gas phase; best shapes found; from a machine-learned potential)

CC/C(CC=O)=N/S  0.0
CCC12CCOS1=N2  28.9 ± 2.1
CCC1(N=S)CCO1  32.7 ± 2.1
CCC1(N[S-])CC=[O+]1  56.2 ± 2.1

C/C(=C(\Cl)C=N)C(C)N  0.0
CC1=C(Cl)CNNC1C  9.0 ± 0.6
C=C(Cl)[C@@H](C)[C@@H](C)N=N  21.0 ± 0.6
C=NNC(C)/C(C)=C/Cl  22.4 ± 0.6
CC1=C(Cl)[CH-][NH2+]NC1C  56.8 ± 0.7
CC1=C(Cl)CN[NH2+][C-]1C  64.2 ± 0.6

NCCCC(=O)Cl  0.0
NOC1(Cl)CCC1  55.8 ± 0.5
NO[C@@H]1CC[C@@H]1Cl  60.0 ± 0.5

CCC(Cl)(Br)C(C)=O  0.0
C=C(O)C(C)(Br)CCl  8.0 ± 0.6
C=C(O)C(Cl)(Br)CC  12.3 ± 0.6
CC[C@@]1(Cl)C[C@@]1(O)Br  21.4 ± 0.6

CN[C@@H](C(C)=P)[C@@H](C)F  0.0
C[C@@H](F)[C@H]1N(C)[C@]1(C)P  8.4 ± 0.6
C[C-](P)/[N+](C)=C/C(C)F  25.6 ± 0.7
C[C-](P)/[N+](C)=C\C(C)F  29.1 ± 0.6

C[C@@H]1C[C@@H](ON)OC1=N  0.0
C[C@H]1C[C@@H](ON)OC=N1  10.8 ± 0.6
CC1=NCOC(ON)C1  12.2 ± 0.6
CC1=C[C@@H](ON)O[C@@H]1N  12.3 ± 0.6
C=C1C[C@@H](ON)O[C@@H]1N  15.4 ± 0.6
C[C@@]12C[C@@H](ON)O[C@@H]1N2  28.8 ± 0.6
C[C@]1(/C=C\ON)N[C@H]1O  44.2 ± 0.6

O=C1CN(C(=O)CF)C1=O  0.0
O=C1CN2C(=O)C2(CF)O1  20.1 ± 0.7
O=C1C[N+](/C([O-])=C\F)=C1O  52.5 ± 0.7

C=C1CC=C1NC  0.0
C=C=C(C=C)NC  7.8 ± 0.5
CNC1=C[C@@H]2C[C@H]12  18.4 ± 0.5
C=[NH+][C-]1CCC1=C  23.5 ± 0.5
CNC1=CC=C1C  32.2 ± 0.5
CNC1=C2CC1C2  78.3 ± 0.5

C=CC(=O)/C(=C\C(=O)[O-])CC  0.0
CCC1=CC(=O)C(O)C=C1[O-]  7.4 ± 0.5
CCC1=CC(=O)C=CC1([O-])O  8.2 ± 0.5
CCC1=C([O-])C=CC(=O)C1O  9.8 ± 0.5
CCC1=CC([O-])(O)C=CC1=O  10.2 ± 0.5

C/N=C(\O)[C@@H](N)[C@@H](C)Cl  0.0
CN/C(O)=C(/N)C(C)Cl  5.9 ± 0.6
C[NH2+]/C([O-])=C(/N)C(C)Cl  25.3 ± 0.6